Calculated relative energies of isomers, kJ/mol (gas phase, electronic energies; best shapes found; from a machine-learned potential)

isomer,energy
CCN(C#N)/C(C)=C(/C)Br,0
[C-]#[N+]C(C)(Br)/C(C)=N/CC,46 ± 3
CCN1[C]NC/C1=C(\C)Br,64 ± 3

---

isomer,energy
CCC(=O)CCO,0
CC(=O)CCCO,4 ± 1
C[C@@H]1OCC[C@@H]1O,29 ± 1
CC(O)/C=C/CO,75 ± 1
CC(O)/C=C\CO,82 ± 1
C=CC(O)CCO,83 ± 1
C[C@@H]1O[C@H]1CCO,107 ± 1